Isomers, calculated energies in kcal/mol (gas phase, electronic energies; best shapes found; ±0.6 kcal/mol)

isomer,energy
FC(F)(F)c1cccc(CCl)c1,0
C=C1C=CC(Cl)C(C(F)(F)F)=C1,27
FC(F)=C1C=C(CCl)C=CC1F,44

---

isomer,energy
C=CCC(=O)CCC(=O)OC(C)=O,0
CC(=O)OC(=O)C[C@@H]1C(=O)C[C@H]1C,1
CC(=O)OC1=CCC(=O)CC(C)O1,6
CC(=O)OC(=O)CCC1C=CCO1,6
C=CCC1=CCC(O)(OC(C)=O)O1,7
C=C/C=C(\O)CCC(=O)OC(C)=O,7
C=CCC(=O)CCC(=O)OC(=C)O,22

---

isomer,energy
Oc1cccc(CCl)c1,0
O=C1C=CC=C(CCl)C1,17
O=C1C=C(CCl)C=CC1,18

---

isomer,energy
CC(=O)/C(Cl)=C(/C)CP,0
CC/C(P)=C(/Cl)C(C)=O,2
CC1=C(Cl)C(C)(P)CO1,4
C[C@@H]1OC[C@@]2(C)P[C@@]12Cl,4
CO/C(C)=C(/Cl)C(C)=P,26